Lowest calculated barriers found (gas phase, no zero-point energy; reactants and products apart; closed-shell steps only; machine-learned potential, ±0.04 eV)

Reactions of C=C(C)SC(C)C(=C)SSC

| product | barrier (eV) | reaction energy (eV) |
|---|---|---|
| C/C=C(\CCC(C)=S)SSC | 1.26 | -0.28 |
| C=C(C)SC(C)C(C)=S.C=S | 1.80 | 1.16 |
| C=CC(=C)SSC.CC(C)=S | 1.98 | 0.77 |

Reactions of C/C(=C\N)CP.N=C=CC(N)=S

| product | barrier (eV) | reaction energy (eV) |
|---|---|---|
| C[C@@](CN)(CP)[C@@H](C#N)C(N)=S | 0.78 | -1.68 |
| CC(C=N)(CP)C(=N)/C=C(/N)S | 0.91 | -0.72 |
| CC(C=N)(CP)C(=N)CC(N)=S | 1.02 | -1.28 |
| C/C(=C/P)[C@@H](N)S[C@@H](N)C=C=N | 1.52 | 0.17 |

Reactions of C=C(C)CC(N)=O.CCO

| product | barrier (eV) | reaction energy (eV) |
|---|---|---|
| CCCC(C)(O)CC(N)=O | 3.81 | -1.26 |

Reactions of C=CC(=C)OC.CS(=O)CC(N)=O

| product | barrier (eV) | reaction energy (eV) |
|---|---|---|
| COC1=CCC(N)(CS(C)=O)OC1 | 2.13 | -0.16 |
| C=C=C(CC(N)(O)CS(C)=O)OC | 2.55 | 0.92 |
| C=C(OC)C(C)O[S+](C)/C=C(\N)[O-] | 2.69 | 0.40 |

Reactions of CCC1=CNC1C

| product | barrier (eV) | reaction energy (eV) |
|---|---|---|
| C/C=C(/C=N)CC | 1.24 | -0.88 |
| C/C=C(\C=N)CC | 1.48 | -0.80 |
| C=CC(C=N)CC | 3.27 | -0.55 |

Reactions of C=CN(C)C.NC(=O)Cc1cccs1

| product | barrier (eV) | reaction energy (eV) |
|---|---|---|
| CN(C)CCNC(=O)Cc1cccs1 | 3.63 | -0.71 |